Computed reactions and barriers (gas phase, no zero-point energy; reactants and products apart; closed-shell steps only; from a machine-learned potential)

CC(C)/[C:3](CN)=[CH:2]\[BH:1]C>>CC(C)[CH:3](CN)[CH:2]=[B:1]C
broken B1–H4, C2–H5; formed C2–H4, C3–H5
barrier 60.1 ± 0.6 kcal/mol, energy change +16.9 ± 0.6 kcal/mol

CC(C)/C(=[CH:2]\[BH:1]C)[CH2:3][NH2:4]>>CC(C)C([CH:2]1[BH-:1](C)[NH2+:4]1)=[CH2:3]
broken C3–N4; formed B1–N4, C2–N4
barrier 65.2 ± 0.6 kcal/mol, energy change -4.9 ± 0.6 kcal/mol

CB/C=[C:1](\C(C)C)[CH2:2][NH2:3]>>CB/C=[CH:1]/C(C)C.[CH2:2]=[NH:3]
broken C1–C2, N3–H4; formed C1–H4
barrier 75.0 ± 2.1 kcal/mol, energy change +20.4 ± 0.6 kcal/mol

C/[CH:3]=[CH:4]/N.Cln1nc[cH:2]c1C#[CH:1]>>C[C@H:3]1[CH:1]=C=C2N(Cl)N=C[C@@H:2]2[C@@H:4]1N
formed C1–C3, C2–C4
barrier 23.5 ± 0.8 kcal/mol, energy change +5.3 ± 0.8 kcal/mol

C#Cc1[cH:1]cn[n:2]1[Cl:3].C/[CH:4]=C/[NH2:5]>>C#CC1=[N:2]N=C[C@H:1]1[C@@H:4](C)C=[NH:5].[ClH:3]
broken N2–Cl3, N5–H6; formed C1–C4, Cl3–H6
barrier 37.1 ± 0.8 kcal/mol, energy change -17.2 ± 0.8 kcal/mol

C#Cc1c[cH:1][n:2]n1Cl.C/[CH:3]=C/[NH2:4]>>C#CC1=C[C@H:1]([C@@H:3](C)C=[NH:4])[NH:2]N1Cl
broken N4–H5; formed C1–C3, N2–H5
barrier 41.9 ± 0.8 kcal/mol, energy change +6.1 ± 0.8 kcal/mol

C#C[c:1]1n(Cl)nc[cH:2]1.N/[CH:4]=C/[CH3:3]>>C#C[C@:1]1([C@@H:4](N)C=[CH2:3])N(Cl)N=C[CH2:2]1
broken C3–H5; formed C1–C4, C2–H5
barrier 48.7 ± 0.8 kcal/mol, energy change +4.7 ± 0.8 kcal/mol

C/[C:2](=C(\N)C=[CH2:1])C1([OH:3])CC1>>C[CH:2]1C(N)=C[CH2:1][O:3]C12CC2
broken O3–H4; formed C1–O3, C2–H4
barrier 62.4 ± 0.7 kcal/mol, energy change -10.1 ± 0.7 kcal/mol

C=[CH:1]/C(N)=C(/C)[C:2]1([OH:3])CC1>>C=[C:1]=C(N)C(C)=[C:2]1CC1.[OH2:3]
broken C1–H4, C2–O3; formed O3–H4
barrier 69.0 ± 0.7 kcal/mol, energy change +34.9 ± 0.7 kcal/mol

C=C/[C:1](N)=[C:2](/C)C1([OH:3])CC1>>C=C[C@@H:1](N)[C@@:2]1(C)C2(CC2)[O:3]1
broken O3–H4; formed C1–H4, C2–O3
barrier 76.9 ± 0.7 kcal/mol, energy change +22.7 ± 0.7 kcal/mol

C/[C:2](=C(\N)C=[CH2:1])C1(O)C[CH2:3]1>>C[C@H:2]1C(N)=C[CH2:1][C@@H:3]2C[C@]12O
broken C3–H4; formed C1–C3, C2–H4
barrier 85.0 ± 2.1 kcal/mol, energy change -19.5 ± 0.7 kcal/mol